Computed reactant, transition state and product (gas phase, no zero-point energy; ±0.6 kcal/mol)

CN=C=[NH+][B-](F)(F)F → C/N=C(\F)NB(F)F ([1,3] shift of a group)

Start (Å)
C -1.4 -0.9 1.8
N -0.2 -0.3 1.4
C 0.2 0.4 0.5
N 0.7 1.1 -0.5
H -1.5 -0.8 2.8
H -2.2 -0.5 1.3
H -1.3 -2.0 1.5
H 0.7 2.1 -0.4
B 1.2 0.3 -1.9
F 0.9 -1.0 -1.7
F 2.5 0.6 -2.0
F 0.4 0.9 -2.9

Saddle point (Å), 27.7 kcal/mol above the start
C -1.3 -1.0 1.5
N -0.6 0.2 1.2
C 0.1 0.4 0.2
N 0.8 1.3 -0.5
H -1.0 -1.3 2.6
H -2.3 -0.9 1.5
H -1.0 -1.9 0.9
H 0.7 2.3 -0.3
B 1.2 0.6 -1.7
F 0.4 -0.7 -0.9
F 2.5 0.2 -1.9
F 0.5 0.8 -2.8

Product (Å), 5.3 kcal/mol from the start
C -1.1 -1.0 1.8
N -0.8 0.1 0.9
C 0.0 -0.0 -0.0
N 0.4 1.0 -0.9
H -0.7 -0.8 2.7
H -2.2 -1.0 1.9
H -0.8 -1.9 1.4
H -0.1 1.8 -0.7
B 1.3 1.0 -2.0
F 0.6 -1.2 -0.3
F 2.0 -0.1 -2.4
F 1.4 2.1 -2.7

Bond lengths, start to saddle to product (Å; atoms in order): B9–F10 1.36, 1.74, 2.79; C3–F10 2.66, 1.60, 1.34